Addition: 10 computed examples (electronic energies, gas phase; relative to separate molecules; from a machine-learned potential)

barrier, reaction energy in kcal/mol
CC(Cl)=C=NN.CN(F)C(=O)F | C=C(Cl)/C(=N\N)C(O)(F)N(C)F | 36 ± 1 | -22 ± 1
C[SiH2]CC=S.FCNC[SiH3] | C[SiH2]CC(S)[SiH2]CNCF | 48 ± 1 | -25 ± 1
C=C(C=S)SC.CC1CNC1=S | CS/C(=C/S)CCC1CNC1=S | 49 ± 1 | -21 ± 1
CC1=NOC1Br.CN(N)C=C=S | CC1=[N+](/C([S-])=C\N(C)N)OC1Br | 19 ± 1 | -1 ± 2
CC(C)=CCF.O=C=C=CCS | CC(C)(CCF)C(=C=O)/C=C/S | 30 ± 1 | -37 ± 1
C#CC(=C)CS.Oc1nnc(O)[nH]1 | C=C(CS)C(=C)n1nc(O)[nH]c1=O | 23 ± 1 | -49 ± 1
C[B-](=C=O)C#[O+].NC1=CNC1O | C[BH-](C#[O+])C(=O)NC1=CNC1O | 39 ± 1 | -25 ± 1
O=CC(=O)C=O.OCC(S)CO | O=CC(O)(C=O)OCC(S)CO | 33 ± 1 | -17 ± 1
CC(=O)/C=C\S.O=C(Br)P1CN1 | CC(=O)[C@H](C=S)[C@](O)(Br)P1CN1 | 28 ± 1 | -5 ± 1
C/C(=N\O)NN.O=C1C=CN1S | C/C(=[NH+]/N)N([O-])C1CN(S)C1=O | 31 ± 1 | -22 ± 1